Easiest reactions found, calculated (electronic energies, gas phase; products apart; closed-shell steps only)

Start: NC(=O)N[C@H](C(=O)O)[C@@H]1CO1
→ NC1=N[C@@H]([C@@H]2CO2)C(O)(O)O1: activation energy 46.8 ± 0.8 kcal/mol, reaction energy 20.0 ± 0.8 kcal/mol
→ N=C(O)N[C@H](C(=O)O)[C@@H]1CO1: activation energy 47.8 ± 0.8 kcal/mol, reaction energy 17.4 ± 0.8 kcal/mol  ([1,3] hydrogen shift)
→ N/C(O)=N\[C@H](C(=O)O)[C@@H]1CO1: activation energy 51.5 ± 0.8 kcal/mol, reaction energy 13.1 ± 0.8 kcal/mol  ([1,3] hydrogen shift)
→ [NH3+]/C([O-])=N/[C@H](C(=O)O)[C@@H]1CO1: activation energy 52.2 ± 0.8 kcal/mol, reaction energy 34.6 ± 0.8 kcal/mol  ([1,3] hydrogen shift)
→ NC(=O)N/C(=C\CO)C(=O)O: activation energy 56.1 ± 0.8 kcal/mol, reaction energy -17.8 ± 0.8 kcal/mol
→ O.O=C1NC(=O)[C@H]([C@@H]2CO2)N1: activation energy 56.3 ± 0.8 kcal/mol, reaction energy 3.8 ± 0.8 kcal/mol  (loss of water)
→ CC(=O)C(NC(N)=O)C(=O)O: activation energy 61.5 ± 2.2 kcal/mol, reaction energy -28.7 ± 0.8 kcal/mol
→ NC(=O)NC(=C(O)O)C1CO1: activation energy 78.7 ± 0.8 kcal/mol, reaction energy 15.3 ± 0.8 kcal/mol  ([1,3] hydrogen shift)
→ NC(=O)NCC1CO1.O=C=O: activation energy 80.2 ± 0.8 kcal/mol, reaction energy -5.4 ± 0.8 kcal/mol  (loss of carbon dioxide)


Start: CP(C)C(N)C(=O)O
→ CP(C)O/C(O)=C/N: activation energy 61.0 ± 0.6 kcal/mol, reaction energy 14.7 ± 0.6 kcal/mol  ([1,3] shift of a group)
→ CP(C)C(N)=C(O)O: activation energy 70.6 ± 0.6 kcal/mol, reaction energy 19.2 ± 0.6 kcal/mol  ([1,3] hydrogen shift)
→ CP(C)C(N)=C=O.O: activation energy 74.4 ± 0.6 kcal/mol, reaction energy 38.2 ± 0.6 kcal/mol  (loss of water)
→ CP(C)CN.O=C=O: activation energy 75.5 ± 0.6 kcal/mol, reaction energy -2.9 ± 0.6 kcal/mol  (loss of carbon dioxide)
→ CP(C)C=N.O.[C-]#[O+]: activation energy 76.2 ± 0.6 kcal/mol, reaction energy 34.6 ± 0.6 kcal/mol


Start: CC(C)NC(S)C(=O)O
→ CC(C)[NH2+]C([S-])C(=O)O: activation energy 25.6 ± 0.6 kcal/mol, reaction energy 13.6 ± 0.6 kcal/mol  ([1,3] hydrogen shift)
→ CC(C)/[NH+]=C/C(=O)[O-].S: activation energy 29.9 ± 0.6 kcal/mol, reaction energy 29.8 ± 0.6 kcal/mol  (loss of hydrogen sulfide)
→ CC(C)/N=C/C(=O)O.S: activation energy 42.3 ± 0.6 kcal/mol, reaction energy 15.6 ± 0.6 kcal/mol  (loss of hydrogen sulfide)
→ CC(C)NC(S)=C(O)O: activation energy 75.6 ± 0.6 kcal/mol, reaction energy 17.5 ± 0.6 kcal/mol  ([1,3] hydrogen shift)
→ CC(C)NC(S)=C=O.O: activation energy 82.2 ± 0.6 kcal/mol, reaction energy 39.4 ± 0.6 kcal/mol  (loss of water)